Computed reactions, easiest found (electronic energies, gas phase; products apart; closed-shell steps only)

C=C(C)[SiH2]C[C@H](O)[C@H]1CO1
1. CC1(C)O[C@H]([C@H]2CO2)C[SiH2]1; activation energy 58 ± 1 kcal/mol, energy change -5 ± 1 kcal/mol
2. C=C(C)[SiH2]CC(O)CC=O; activation energy 60 ± 2 kcal/mol, energy change -23 ± 1 kcal/mol
3. C=C(C)[SiH2]OC[C@H]1C[C@@H]1O; activation energy 64 ± 1 kcal/mol, energy change -23 ± 1 kcal/mol
4. C=C(C)[SiH2]C/C(O)=C/CO; activation energy 68 ± 1 kcal/mol, energy change -17 ± 1 kcal/mol
5. C=C(C)[SiH2]C.O=CC1CO1; activation energy 90 ± 1 kcal/mol, energy change 15 ± 1 kcal/mol

---

C=C[C@]1(NC)N[C@]1(C)N
1. C=C/C(=N\C)C(C)(N)N; activation energy 40 ± 1 kcal/mol, energy change -14 ± 1 kcal/mol
2. C/C=C(\NC)NC(C)=N; activation energy 55 ± 1 kcal/mol, energy change -23 ± 1 kcal/mol
3. C=C=C(NC)C(C)(N)N; activation energy 56 ± 1 kcal/mol, energy change 0 ± 1 kcal/mol
4. C=CC(N)(NC)C(C)=N; activation energy 62 ± 1 kcal/mol, energy change -14 ± 1 kcal/mol
5. CN[C@]12CCN[C@@]1(C)N2; activation energy 75 ± 2 kcal/mol, energy change -11 ± 1 kcal/mol
6. C=C.CNC1=NC1(C)N; activation energy 98 ± 1 kcal/mol, energy change 22 ± 1 kcal/mol